Easiest reactions found, calculated (electronic energies, gas phase; reactants and products apart; closed-shell steps only)

reaction, barrier, reaction energy (kcal/mol)
C#CN1C2=CC21.C=CCC(C)Br>>C[C@@H](Br)/C=C/C/C=C/N1C2=C[C@@H]21  30.6 ± 0.8  -45.1 ± 0.8
C[C@@H]1N[C@H]2C[C@@]12C=O>>CC1[NH+]=CC/C1=C/[O-]  15.7 ± 0.6  +9.6 ± 0.6
C[C@@H]1N[C@H]2C[C@@]12C=O>>CC1N=CC/C1=C/O  43.6 ± 0.6  -27.0 ± 0.6
C[C@@H]1N[C@H]2C[C@@]12C=O>>C[C@@H]1[NH2+][C@H]2[CH-][C@@]12C=O  66.4 ± 0.6  +55.7 ± 0.6
CNC/C=C(/N)ONC>>C=N.CNCCC(N)=O  20.2 ± 0.7  -45.1 ± 0.6
CNC/C=C(/N)ONC>>C=CC(N)ONC.C=N  61.4 ± 0.7  +18.9 ± 0.6
C=C[C@@H](C)[C@@](C)(N)CC>>C/C=C\C.CCC(C)=N  54.4 ± 0.6  +13.2 ± 0.6
C=C[C@@H](C)[C@@](C)(N)CC>>C/C=C(/C)N.C/C=C\C  59.6 ± 0.7  +16.3 ± 0.6
C=C[C@@H](C)[C@@](C)(N)CC>>C=CC(C)C(=C)CC.N  73.3 ± 0.6  +15.3 ± 0.6
C=C[C@@H](C)[C@@](C)(N)CC>>C.C=CC(C)C(=N)CC  85.2 ± 2.1  +12.2 ± 0.6
C=C[C@@H](C)[C@@](C)(N)CC>>C[C@@H]1[C@@H](C)[C@@](C)(N)[C@H]1C  99.1 ± 0.7  -3.3 ± 0.6
C=C[C@@H](C)[C@@](C)(N)CC>>C=CC(C)C(C)=N.CC  100.2 ± 0.7  +13.9 ± 0.6
C=C[C@@H](C)[C@@](C)(N)CC>>C[C@@H]1CCCC[C@]1(C)N  104.4 ± 0.7  -22.5 ± 0.6
C=C[C@@H](C)[C@@](C)(N)CC>>C[C@@H]1CC[C@H](C)[C@]1(C)N  107.1 ± 0.7  -14.8 ± 0.6
CC/C(F)=C/C(C)(O)CC>>C/C=C(C)/C=C(\F)CC.O  69.5 ± 0.7  +10.8 ± 0.7
CC/C(F)=C/C(C)(O)CC>>CCC(C)=C=C(F)CC.O  72.6 ± 0.7  +26.8 ± 0.7
CC/C(F)=C/C(C)(O)CC>>C=C(F)CC.CCC(C)=O  81.9 ± 0.7  +9.1 ± 0.7
CC/C(F)=C/C(C)(O)CC>>CC[C@@H](F)[C@H]1O[C@@]1(C)CC  82.8 ± 0.7  +9.4 ± 0.7
CC/C(F)=C/C(C)(O)CC>>CC.CC/C(F)=C/C(C)=O  87.2 ± 0.7  +7.5 ± 0.7
CC/C(F)=C/C(C)(O)CC>>C.CCC(=O)/C=C(\F)CC  88.9 ± 0.7  +5.2 ± 0.7
C=C=C=C(C#N)CCC=S>>C=C1SC2CCC(C#N)=C12  24.4 ± 0.7  -35.0 ± 0.7
C=C=C=C(C#N)CCC=S>>C=C=C1SC2CCC1=C=N2  40.4 ± 0.7  +33.2 ± 0.7
CN1C=CCC1=C=O>>C=C/C=[N+](/C)C#C[O-]  43.4 ± 0.6  +27.0 ± 0.6
CC#CCNP.NC1(N=O)C=N1>>C=C=C(CNP)[C@@H]1N[C@@]1(N)N=O  22.2 ± 0.8  -31.6 ± 0.8